[1,5] hydrogen shift, calculated barrier and reaction energy (gas phase, no zero-point energy; closed-shell steps only)

(barrier, reaction energy; kcal/mol)
- CCC/N=N/C(C)=C(\O)CO → CCCN/N=C(/C)C(=O)CO: 1.9 ± 0.8, -10.2 ± 0.8
- CNC=C(C=O)C=O → C/N=C/C(C=O)=C\O: 7.7 ± 0.6, 5.5 ± 0.6
- C/C([O-])=C\C(=O)Cc1cccs1 → CC(=O)CC(=O)Cc1[c-]ccs1: 42.4 ± 0.8, 40.3 ± 0.9
- CN(O)C(=O)C(F)=C=CN → C[NH+](O)/C([O-])=C(/F)C#CN: 49.5 ± 0.7, 27.7 ± 0.7
- NC=C=C=C(O)CS → NCC#C/C(O)=C/S: 56.4 ± 0.6, -7.3 ± 0.6
- CPCC#CCN → CPC=C=[C-]C[NH3+]: 59.7 ± 0.5, 52.7 ± 0.5
- CC1=CCC(=C=N)O1 → CC1=[O+][C-](C#N)CC1: 67.3 ± 0.6, 11.1 ± 0.6
- CCOC(=O)/C=N/C → C=N/C=C(\O)OCC: 86.1 ± 0.6, 17.6 ± 0.6
- C#CC1=C(S)NCCC1(C)F → C=C=C1C(S)=NCCC1(C)F: 87.9 ± 0.8, -2.5 ± 0.8
- CC1=C(O)CC(O)C1=O → CC1=C(O)C(O)CC1=O: 89.2 ± 0.4, 0.1 ± 0.4